Computed reactions, easiest found (gas phase, no zero-point energy; relative to separate molecules; products apart, ions in contact; closed-shell steps only)

**C/N=C/B(O)O.c1ccoc1**

| product | barrier (kJ/mol) | reaction energy (kJ/mol) |
|---|---|---|
| C=N[C@H](B(O)O)[C@@H]1CC=CO1 | 166 ± 3 | -17 ± 3 |
| C/N=C/B(O)OC1C=COC1 | 239 ± 3 | 15 ± 3 |
| C/N=C/B(O)OC1CC=CO1 | 241 ± 3 | -2 ± 3 |


**CN1OC[C@H](Br)O[C@H]1Cl**

| product | barrier (kJ/mol) | reaction energy (kJ/mol) |
|---|---|---|
| Br.CN1OC=COC1Cl | 202 ± 3 | 80 ± 3 |
| CN(Cl)[C@H]1OC[C@H](Br)O1 | 229 ± 3 | -39 ± 3 |
| CN1O[C@H](CBr)O[C@H]1Cl | 248 ± 3 | -16 ± 3 |
| C/N=C(\Cl)OC(Br)CO | 249 ± 9 | -134 ± 3 |
| C=N[C@H](Cl)O[C@@H](Br)CO | 265 ± 3 | -93 ± 3 |
| CN(C=O)OCC(Cl)Br | 270 ± 3 | -11 ± 3 |
| C[NH+]1OC=COC1Cl.[Br-] | 283 ± 3 | 162 ± 3 |


**C=CCCN=C.C=COC**

| product | barrier (kJ/mol) | reaction energy (kJ/mol) |
|---|---|---|
| C=CC/C=N/CCCOC | 133 ± 3 | -106 ± 3 |
| C=CC/C=N/CC(C)OC | 145 ± 3 | -111 ± 3 |
| C=NC/C=C/CC(C)OC | 163 ± 3 | -94 ± 3 |
| C=NC/C=C/CCCOC | 178 ± 3 | -83 ± 3 |
| C=CCCN(C)CCC=O | 293 ± 3 | -125 ± 3 |


**CC(F)(S)SCF**

| product | barrier (kJ/mol) | reaction energy (kJ/mol) |
|---|---|---|
| CC(=S)SCF.F | 174 ± 2 | 16 ± 2 |
| CC(F)=S.FCS | 188 ± 2 | 61 ± 2 |
| C=C(S)SCF.F | 224 ± 2 | 58 ± 2 |
| CC(F)=[SH+].FC[S-] | 302 ± 9 | 299 ± 9 |
| C=C(F)SCF.S | 309 ± 9 | 98 ± 2 |


**CC#CSSC(C)(N)F**

| product | barrier (kJ/mol) | reaction energy (kJ/mol) |
|---|---|---|
| CC#C[SH]=S.CC(=N)F | 161 ± 3 | 178 ± 3 |
| CC#CSSC(C)=N.F | 165 ± 3 | 35 ± 3 |
| CC(F)=C=S.CC(N)=S | 175 ± 3 | 48 ± 3 |
| C=C=C=S.CC(N)(F)S | 247 ± 3 | 125 ± 3 |


**C=CC(O)/C(C)=C/CC**

| product | barrier (kJ/mol) | reaction energy (kJ/mol) |
|---|---|---|
| C=C[C@H]1O[C@]1(C)CCC | 282 ± 2 | 28 ± 2 |
| C/C=C/C(C)=C\O.C=C | 385 ± 2 | 77 ± 2 |